Computed reactions, easiest found (gas phase, electronic energies; reactants and products apart; closed-shell steps only; from a machine-learned potential)

reaction, barrier, reaction energy (kcal/mol)
CCCC(C)=N >> C=C.C=C(C)N  63 ± 1  +29 ± 1
CCCC(C)=N >> C=C(N)CCC  67 ± 1  +4 ± 1
CCCC(C)=N >> C[C@@H]1C[C@@]1(C)N  89 ± 1  +15 ± 1
CCCC(C)=N >> CC1(N)CCC1  96 ± 1  +11 ± 1
CCCC(C)=N >> CC#N.CCC  100 ± 1  +5 ± 1
FC1OCC(=S)O1 >> O=C1CS1.O=CF  43 ± 1  +19 ± 1
FC1OCC(=S)O1 >> O=COCC(F)=S  56 ± 1  +3 ± 1
FC1OCC(=S)O1 >> FC1OC=C(S)O1  68 ± 1  +13 ± 1
FC1OCC(=S)O1 >> O=C(F)OCC=S  80 ± 1  0 ± 1
C[C@@H](N)[C@H]1N[C@@H]1O >> C[C@@H](N)[C@@H](N)C=O  45 ± 1  -19 ± 1
C[C@@H](N)[C@H]1N[C@@H]1O >> CC(N)[CH-]/[NH+]=C\O  54 ± 1  +19 ± 1
C[C@@H](N)[C@H]1N[C@@H]1O >> C[C@@H](N)[C@@H](N)[C]O  55 ± 1  +28 ± 1
C[C@@H](N)[C@H]1N[C@@H]1O >> C[C@@H](N)[C@@H]1C=N1.O  66 ± 1  +23 ± 1
C[C@@H](N)[C@H]1N[C@@H]1O >> C[C@@H](N)[C@H](O)C=N  71 ± 1  -16 ± 1
C[C@@H](N)[C@H]1N[C@@H]1O >> C[C@@H]([NH3+])[C-]1N[C@@H]1O  73 ± 1  +72 ± 1
C[C@@H](N)[C@H]1N[C@@H]1O >> CC(N)C1=CN1.O  88 ± 1  +53 ± 1
CN(N)C(C)(C)N(C)CF >> C=NC(C)(C)N(C)CF.N  69 ± 2  -9 ± 1
N=CC(N)S.O=c1onns1 >> N#N.NC(S)/C=[NH+]/[S-].O=C=O  -5 ± 1  -78 ± 1
N=CC(N)S.O=c1onns1 >> N#N.N=CC(S)[NH2+][S-].O=C=O  -4 ± 1  -68 ± 1
CCSNCC(C)C >> CC(C)CN.CC=S  58 ± 1  +13 ± 1
CCSNCC(C)C >> C=C.CC(C)CNS  59 ± 1  +28 ± 1
CCSNCC(C)C >> CC[NH+]([S-])CC(C)C  78 ± 1  +11 ± 1
CCSNCC(C)C >> C=C(C)C.CCSN  80 ± 1  +16 ± 1
C=C/N=C(/OC)SC >> COC1(SC)CC=N1  44 ± 1  +16 ± 1
C=C/N=C(/OC)SC >> CC/C=N\C(=S)OC  65 ± 1  -7 ± 1
C=C/N=C(/OC)SC >> CC/C=N/C(=S)OC  72 ± 1  -9 ± 1
CC/C(C)=C(/C)[SiH](C)N >> CC[C@@H](C)[C@]1(C)N[Si@@H]1C  80 ± 1  +28 ± 1